Calculated reactions, lowest barriers found (electronic energies, gas phase; products apart; closed-shell steps only)

**N[C@]1(F)C[C@H]2C=C1OC2**
- N[C@]1(F)C[C@@H]2C[C@@H]2C1=O: reaction energy -89.1 ± 2.1 kcal/mol, barrier 17.8 ± 2.1 kcal/mol
- N[C@]1(F)C[C@@H]2[CH-][O+]=C1C2: reaction energy -13.8 ± 2.1 kcal/mol, barrier 29.5 ± 2.1 kcal/mol
- F.NC1=CC2C=C1OC2: reaction energy 23.3 ± 2.1 kcal/mol, barrier 48.0 ± 2.1 kcal/mol


**CNOC1(OC)C=C(C)CO1**
- CN=O.COC1=CC(C)CO1: reaction energy 28.4 ± 0.8 kcal/mol, barrier 49.7 ± 0.8 kcal/mol
- C=N.COC1(O)C=C(C)CO1: reaction energy -19.1 ± 0.8 kcal/mol, barrier 60.2 ± 0.8 kcal/mol
- CNOC1(OC)C=C(C)[CH-][OH+]1: reaction energy 68.6 ± 0.8 kcal/mol, barrier 84.5 ± 0.8 kcal/mol


**CCOC#CC(O)(Cl)PC**
- CCOC#CC(=O)PC.Cl: reaction energy 2.4 ± 0.7 kcal/mol, barrier 24.6 ± 0.7 kcal/mol
- CCOC#C/C(O)=P\C.Cl: reaction energy 10.4 ± 0.7 kcal/mol, barrier 31.7 ± 0.7 kcal/mol
- C=C.CPC(O)(Cl)C=C=O: reaction energy -11.3 ± 0.7 kcal/mol, barrier 32.9 ± 0.7 kcal/mol
- C=P.CCOC=C=C(O)Cl: reaction energy 23.9 ± 0.7 kcal/mol, barrier 41.2 ± 0.7 kcal/mol
- CCOC#C/C(Cl)=P/C.O: reaction energy 7.9 ± 0.7 kcal/mol, barrier 61.6 ± 0.7 kcal/mol